Loss of acetylene, calculated barrier and reaction energy (gas phase, no zero-point energy; relative to the pair in contact; products in contact; closed-shell steps only; machine-learned potential, ±1.8 kJ/mol)

barrier, reaction energy in kJ/mol
C#CC(N)=O.[Cl-] → C#C.N=C=O.[Cl-]: 241, -3
C#COC.[F-] → C#C.C=O.[F-]: 260, -62
C#CS(C)=O.[Cl-] → C#C.C=S=O.[Cl-]: 209, 13
C#CC(=C)C.O=N[O-] → C#C.C=C=C.O=N[O-]: 327, 146
C#CC(N)=O.[N-]=[N+]=[N-] → C#C.N=C=O.[N-]=[N+]=[N-]: 218, 28